Calculated reactions, lowest barriers found (gas phase, no zero-point energy; reactants and products apart; closed-shell steps only)

N=NC1CCC1.NO/C(F)=N/O
* NOC(F)(N=O)NNC1CCC1, barrier 325 ± 4 kJ/mol, ΔE = -17 ± 4 kJ/mol

F[C@@]12O[C][C@]1(Cl)C2=S
* FC1=C(Cl)C1=S.[C-]#[O+], barrier 92 ± 9 kJ/mol, ΔE = -270 ± 3 kJ/mol

COCSS.N=NCCCO
* COC/N=N\CCCO.SS, barrier 211 ± 3 kJ/mol, ΔE = 41 ± 3 kJ/mol

CC(N)OC#CCl
* CC=N.O=C=CCl, barrier 66 ± 2 kJ/mol, ΔE = -49 ± 2 kJ/mol
* C=CN.O=C=CCl, barrier 100 ± 2 kJ/mol, ΔE = -36 ± 2 kJ/mol

C[C@@H]1C[C@@]1(F)CCS
* CC1C/C1=C\CS.F, barrier 285 ± 2 kJ/mol, ΔE = 94 ± 2 kJ/mol
* CC(C)=C(F)CCS, barrier 294 ± 2 kJ/mol, ΔE = -41 ± 2 kJ/mol
* C=CC(C)(F)CCS, barrier 305 ± 2 kJ/mol, ΔE = -38 ± 2 kJ/mol
* C=C[C@]1(F)C[C@H]1C.S, barrier 318 ± 2 kJ/mol, ΔE = 88 ± 2 kJ/mol
* CC1C=C1CCS.F, barrier 322 ± 2 kJ/mol, ΔE = 154 ± 2 kJ/mol
* CC(C)/C(F)=C/CS, barrier 327 ± 9 kJ/mol, ΔE = -40 ± 2 kJ/mol

CC[Si@@H]1ONC=C(Cl)[C@@H]1F
* CC[SiH]=O.N=C/C(Cl)=C/F, barrier 87 ± 3 kJ/mol, ΔE = 27 ± 3 kJ/mol
* CC[SiH](F)/C=C(Cl)\C=[NH+]/[O-], barrier 98 ± 3 kJ/mol, ΔE = -81 ± 3 kJ/mol

C=C(CC)[C@@H](S)[C@@H](O)C(=C)S
* CC[C@@]1(C)CC(=S)[C@H](O)[C@@H]1S, barrier 130 ± 3 kJ/mol, ΔE = -93 ± 3 kJ/mol
* CC[C@]1(C)CC(=S)[C@H](O)[C@@H]1S, barrier 145 ± 3 kJ/mol, ΔE = -82 ± 3 kJ/mol
* CC/C(=C/S)CC/C(S)=C\O, barrier 201 ± 3 kJ/mol, ΔE = -19 ± 3 kJ/mol
* C=C(CC)[C@@H](S)[C@@H](O)C(C)=S, barrier 226 ± 3 kJ/mol, ΔE = -21 ± 3 kJ/mol
* C=C(S)[C@@H]1OC[C@@H](CC)[C@H]1S, barrier 318 ± 3 kJ/mol, ΔE = -38 ± 3 kJ/mol
* C=C=C(O)C(S)C(=C)CC.S, barrier 376 ± 3 kJ/mol, ΔE = 140 ± 3 kJ/mol

BrC1=CCC2=C1SBC2
* BrC1=C2SBCC2=CC1, barrier 127 ± 3 kJ/mol, ΔE = -6 ± 3 kJ/mol
* BrC1=C2SBCC2C=C1, barrier 131 ± 3 kJ/mol, ΔE = 14 ± 3 kJ/mol